Loss of ethanol, calculated reaction energy (gas phase, no zero-point energy; products apart; closed-shell steps only; machine-learned potential)

reaction energy in kcal/mol
- C[C@@H](O)[C@](C)(S)Cl → CC(=S)Cl.CCO: 23.7 ± 0.5
- C/C=C/CC(S)OCC → C/C=C/CC=S.CCO: 17.5 ± 0.6
- CCOC(C)(Cl)/C(N)=C(\F)Cl → C=C(Cl)/C(N)=C(\F)Cl.CCO: 22.2 ± 0.8
- C=CNC(=C=S)OCC → C=CN=C=C=S.CCO: 25.1 ± 2.1
- CCO[C@@]1([C@H](C)Cl)CS1 → C/C(Cl)=C1/CS1.CCO: 25.0 ± 0.6
- C=CNC(=C)OCC → C=C=NC=C.CCO: 28.4 ± 0.6